Computed reactions and their energies (gas phase, electronic energies; closed-shell steps only)

From C=C[C@H]1C[C@@H]1c1ccc(Cl)cc1
1. C/C=C\C=C\c1ccc(Cl)cc1; reaction energy -13.1 ± 0.8 kcal/mol
2. C=CC(=C)Cc1ccc(Cl)cc1; reaction energy -9.1 ± 0.8 kcal/mol
3. C=C/C=C/C=C1/C=CC(Cl)=CC1; reaction energy 14.4 ± 0.8 kcal/mol
From N#CC[C@H]1C[C@@H]1/C=C/C=O
1. C=C(/C=C\CC=O)CC#N; reaction energy -2.7 ± 0.7 kcal/mol
2. N#CC[C@@]12C[C@@H]1[C@@H]2/C=C\O; reaction energy 27.0 ± 0.7 kcal/mol
3. N=C=C[C@H]1C[C@@H]1/C=C/C=O; reaction energy 26.0 ± 0.7 kcal/mol
From C=CC/C=C\[C@H]1C[C@H]1CCl
1. C=C/C=C/C=C/CCCCl; reaction energy -16.5 ± 0.7 kcal/mol
From FC(F)(F)O/C=C/[C@H]1C[C@H]1c1ccncc1
1. CC(=C/c1ccncc1)/C=C/OC(F)(F)F; reaction energy -12.4 ± 1.1 kcal/mol
From CC[C@H]1C[C@H]1/C=C/C(C)=O
1. C/C=C/C/C=C\CC(C)=O; reaction energy -1.6 ± 0.4 kcal/mol
2. C=C(/C=C/C(C)=O)CCC; reaction energy -8.8 ± 0.4 kcal/mol
From OCC/C=C/[C@H]1C[C@H]1O
1. O=CC/C=C\CCCO; reaction energy -14.9 ± 0.4 kcal/mol
2. O=CC/C=C/CCCO; reaction energy -15.1 ± 0.4 kcal/mol
3. CC(C=O)/C=C/CCO; reaction energy -15.8 ± 0.4 kcal/mol
From O=C(O)[C@H]1C[C@@H]1/C=C\c1ccc(C(F)(F)F)cc1
1. C=C(/C=C\c1ccc(C(F)(F)F)cc1)CC(=O)O; reaction energy -2.5 ± 1.3 kcal/mol
From CC(=O)/C=C/[C@H]1C[C@H]1O
1. CC(=O)C/C=C\CC=O; reaction energy -14.1 ± 0.4 kcal/mol
2. CC(=O)C=C=CC(C)O; reaction energy 2.7 ± 0.4 kcal/mol
3. CC(=O)/C=C/C(C)C=O; reaction energy -16.6 ± 0.4 kcal/mol